Computed reactions and their energies (gas phase, electronic energies; reactants and products apart; from a machine-learned potential, ±0.6 kcal/mol)

From NC(O)CN=C=CO
- N.O=CCN=C=CO: energy change 12.6 kcal/mol  (loss of ammonia)
- NC(O)C[NH+]=C=C[O-]: energy change 7.4 kcal/mol  ([1,4] hydrogen shift)
- C=N/C=C\O.NC=O: energy change -17.8 kcal/mol
- C=C(N)O.N#CCO: energy change -12.9 kcal/mol
- NC1CN=C(CO)O1: energy change -38.9 kcal/mol
- N=CCN=C=CO.O: energy change 13.7 kcal/mol  (loss of water)
- CN=C=CO.NC=O: energy change 2.8 kcal/mol

---

From C#C[C@@H]1C[C@@H]1F.FC1=C(F)ON1
- C=C([C@@H]1C[C@@H]1F)[C@@]1(F)ON=C1F: energy change -64.0 kcal/mol  (addition)

---

From CN(N)C(C)(O)CN
- CC(=O)N(C)N.[CH2-][NH3+]: energy change 66.0 kcal/mol
- CC(=O)CN.CNN: energy change 13.6 kcal/mol
- C=C(O)CN.CNN: energy change 23.5 kcal/mol
- CC(=O)N(C)N.CN: energy change 1.4 kcal/mol  (loss of methylamine)